Calculated reaction energies (gas phase, electronic energies; reactants and products apart; closed-shell steps only; ±0.6 kcal/mol)

From CC[C@@]1(C)NC[C@H]2C[C@]21N

| product | reaction energy (kcal/mol) | kind |
|---|---|---|
| CC[C@@]1(C)NC[C-]2C[C@]21[NH3+] | 75.8 | [1,3] hydrogen shift |
| C/C=C(\C)[C@]1(N)C[C@@H]1CN | 14.8 |  |
| CC[C@@]1(C)N2CCC[C@]21N | 3.2 |  |
| CC/C(C)=N\C[C@H]1C[C@@H]1N | 13.8 |  |
| CC[C@@H](C)NC[C@H]1CC1=N | 28.4 |  |

---

From CC1=C2CBN=CC2C1

| product | reaction energy (kcal/mol) | kind |
|---|---|---|
| C=C(C)C1=CC=NBC1 | -14.4 | ring opening |
| B=NCC1C=C(C)C1=C | 9.7 |  |
| B/N=C\C1CC(=C)C1=C | 14.5 |  |

---

From C1=CN2NN12.CC/C=C/CO

| product | reaction energy (kcal/mol) | kind |
|---|---|---|
| CC[C@@H](/C=C\O)[C@@H]1CN2NN12 | -46.2 | addition |

---

From CC(O)(O)C(N)CN

| product | reaction energy (kcal/mol) | kind |
|---|---|---|
| CC(=O)C(N)CN.O | 10.9 | loss of water |
| C=C(O)C(N)CN.O | 23.5 | loss of water |
| CC(O)(O)[C-](N)C[NH3+] | 66.7 | [1,3] hydrogen shift |
| C.NCC(N)C(=O)O | 1.2 | loss of methane |
| C=N.CC(O)(O)CN | 24.4 |  |

---

From C=CC1CC/C1=C(/C)Br

| product | reaction energy (kcal/mol) | kind |
|---|---|---|
| C=C(Br)[C@@]12CC[C@@H]1[C@H]2C | 7.4 |  |
| C/C(Br)=C1/CCC12CC2 | 6.4 |  |

---

From C#C/C=C(\C)O.C1PC2CN1O2

| product | reaction energy (kcal/mol) | kind |
|---|---|---|
| C=C=C[C@@](C)(O)[C@@]12CN(CP1)O2 | -23.5 | addition |